Isomers, calculated energies in eV (gas phase, no zero-point energy; best shapes found)

C/C(NNC=O)=C(\C#N)CBr < C/C(NN)=C(\C#N)C(Br)C=O < C[C@H](N=N)[C@H](C#N)[C@H](Br)C=O
0.00, 0.53 ± 0.03, 0.83 ± 0.03

C=C1C[C@](C)(CO)[C@@H](O)S1 < CC(=S)CC(C)(C=O)CO < C=C(S)CC(C)(C=O)CO
0.00, 0.33 ± 0.03, 0.46 ± 0.03

CC[C@H]1COC[C@@H]1O < COCCC(C)C=O < CCCCOCC=O
0.00, 0.29 ± 0.01, 0.39 ± 0.01

CCC(C)(N)C#CCOC < COC[C@H]1CC[C@@]2(C)[NH2+][C-]12 < CCC1(C)[C-]=C(COC)[NH2+]1 < CCC(C)([NH3+])C#C[CH-]OC
0.00, 1.28 ± 0.03, 2.14 ± 0.03, 2.39 ± 0.03